Computed reactions and their energies (gas phase, electronic energies; reactants and products apart; closed-shell steps only; ±0.6 kcal/mol)

reaction, reaction energy (kcal/mol)
CC1=C[C@@H](CCl)[C@@H]1Cl>>CC(/C=C/CCl)=C\Cl  -7
CC1=C[C@@H](CCl)[C@@H]1Cl>>CC(/C=C\CCl)=C/Cl  -3
CC1=C[C@@H](CCl)[C@@H]1Cl>>C=C1C=C(C)C1Cl.Cl  +17
CC1=C[C@@H](CCl)[C@@H]1Cl>>CC1=CC(CCl)=C1.Cl  +54
CC1=C(C#N)N1.FC1=COC2=C1C2>>C[C@@]1([C@@]23C[C@@H]2OC=C3F)N=C1C#N  -95
CC1=C(C#N)N1.FC1=COC2=C1C2>>CC1=C(C(=N)C23C=C2OC=C3F)N1  -9
C=C1COC(N)(F)N1CO>>C=C1COC(=N)N1CO.F  +6
C=C1COC(N)(F)N1CO>>C=O.CC1=NC(N)(F)OC1  +13
C=C1COC(N)(F)N1CO>>C=C1COC(N)(F)N1.C=O  +20
C=C1COC(N)(F)N1CO>>C=C1COC(=N)N1.C=O.F  +28
C=C1COC(N)(F)N1CO>>C/C(COC(=N)F)=N\CO  +13
O=C(Cl)OC1=NN2CC12>>O=C(Cl)OC1=CCN=N1  -42
O=C(Cl)OC1=NN2CC12>>O=C(Cl)N1C(=O)C2CN21  -25
O=C(Cl)OC1=NN2CC12>>C=C1N=NC1OC(=O)Cl  -16
O=C(Cl)OC1=NN2CC12>>O=C(Cl)OC1C=CN=N1  -38
C[C@@]12CC[Si@H](N)[C@@H]1C2=N>>C[C@]12[CH-][Si@H](CC1)[NH2+]C2=N  +38
C[C@@]12CC[Si@H](N)[C@@H]1C2=N>>C[C@H]1CC[Si@H](N)[C@@H]1C#N  -34
C=C1CN[C@@](C)(OC)[C@@H](S)C1>>C=C(C)CNC(C)(C=S)OC  +24
C=C1CN[C@@](C)(OC)[C@@H](S)C1>>C=C1C[NH2+]C(C)(OC)[C-](S)C1  +66
C=C1CN[C@@](C)(OC)[C@@H](S)C1>>C=C(CC=S)CNC(C)OC  +24
C=C1CN[C@@](C)(OC)[C@@H](S)C1>>C=C(CN)CC(S)C(=C)OC  +20
C=C1CN[C@@](C)(OC)[C@@H](S)C1>>C=C(CCS)C/N=C(\C)OC  +7
C=C(C)[SiH](C)/C(O)=C/C>>C=C(C)[Si](C)(O)/C=C\C  -39
C=C(C)[SiH](C)/C(O)=C/C>>C/C=C1\OC(C)(C)[SiH]1C  +8
C=C(C)[SiH](C)/C(O)=C/C>>C/C=C1\OC[C@@H](C)[Si@@H]1C  -4
C=C(C)[SiH](C)/C(O)=C/C>>C.C=C(C)[SiH](C)C=C=O  +2
C=CONC.COCP>>CNOC(C)PCOC  -26
C=CONC.COCP>>CNOCCPCOC  -25
NC(Cl)CCCS>>Cl.N=CCCCS  +18
NC(Cl)CCCS>>NC(CCl)CCS  +4
NC(Cl)CCCS>>C=CCC(N)Cl.S  +22
NC(Cl)CCCS>>Cl.N/C=C\CCS  +18
O=C=C(F)C1=C2COCC21>>O=C/C(F)=C1\C2=COCC21  -8
O=C=C(F)C1=C2COCC21>>C=C1C=C1C(F)=C=O.C=O  +17
C=C(C)[C@@H]1N=CO[C@H]1N>>C=C(C)[C@H]1[C@H](N)N1C=O  +20
C=C(C)[C@@H]1N=CO[C@H]1N>>C=C(C)C(C=N)/N=C\O  +12
C=C(C)[C@@H]1N=CO[C@H]1N>>C=C(C)C(C=N)NC=O  -1
C=C(C)[C@@H]1N=CO[C@H]1N>>C=C(C)c1cocn1.N  +4
C=C(C)[C@@H]1N=CO[C@H]1N>>C=C=C.NC1C=NCO1  +48
C=C(C)[C@@H]1N=CO[C@H]1N>>C#CC.NC1C=NCO1  +46
C=C(C)[C@@H]1N=CO[C@H]1N>>C=NC(C(=C)C)C(N)=O  -2
CCC(C)(CN)C(N)=O>>CCC(C)(CN)C(=N)O  +15
CCC(C)(CN)C(N)=O>>C/C(CN)=C(/N)O.C=C  +51
CCC(C)(CN)C(N)=O>>CCC(C)CN.N=C=O  +20
CCC(C)(CN)C(N)=O>>C=N.CCC(C)C(N)=O  +25